O=C1C=CC(=O)C(CF)=C1 with 6 partners: lowest computed barriers found (gas phase, no zero-point energy; relative to separate molecules; machine-learned potential)

| partner | products | barrier (kcal/mol) | reaction energy (kcal/mol) |
|---|---|---|---|
| hydrogen cyanide | N=CC1C(=O)C=CC(=O)/C1=C/F | 38.6 ± 0.8 | -4.0 ± 0.8 |
| hydrogen fluoride | O=C1C=CC(O)(F)C=C1CF | 39.0 ± 0.8 | -3.0 ± 0.8 |
| 1-methoxybutadiene | CO[C@H]1C=CC[C@@]2(C=CC(=O)C(CF)=C2)O1 | 20.1 ± 1.2 | -24.1 ± 1.1 |
| cyclopentadiene | O=C1C(CF)=CC(=O)[C@@H]2[C@H]1[C@@H]1C=C[C@H]2C1 | 8.9 ± 1.1 | -25.3 ± 1.1 |
| phenol | O=C1C[C@H]([C@@H]2C=CC=CC2=O)C(=O)C=C1CF | 33.2 ± 1.2 | -2.3 ± 1.2 |
| hydrogen sulfide | O=C1C=CC(O)(S)C=C1CF | 32.0 ± 2.1 | -5.2 ± 0.8 |